Easiest computed reactions found for COC(=O)OCBr, by partner (gas phase, electronic energies; relative to the pair in contact; products in contact; machine-learned potential, ±0.7 kcal/mol)

acetate: COC(=O)OCOC(C)=O.[Br-], barrier 10.6 kcal/mol, ΔE -17.5 kcal/mol
nitronium: C[O+]=C=O.O=[N+]([O-])OCBr, barrier 27.6 kcal/mol, ΔE 23.5 kcal/mol
tert-butyl cation: C/[O+]=C(\OCBr)OC(C)(C)C, barrier 9.2 kcal/mol, ΔE -15.3 kcal/mol
chloride: COC(=O)OCCl.[Br-], barrier 11.2 kcal/mol, ΔE -5.7 kcal/mol
cyanomethanide: C=O.COC(=O)CC#N.[Br-], barrier 4.4 kcal/mol, ΔE -42.9 kcal/mol
azide ion: COC(=O)OCN=[N+]=[N-].[Br-], barrier 10.6 kcal/mol, ΔE -19.6 kcal/mol